Calculated reactions, lowest barriers found (electronic energies, gas phase; products apart; closed-shell steps only)

**C=C(C)[C@H]1C(=O)N[C@H]1COC**
  C=C(C)/C=C([O-])/[NH+]=C\COC   barrier 46.6 ± 2.1 kcal/mol, ΔE 35.9 ± 0.8 kcal/mol
  C=C(C)/C=C\COC.N=C=O   barrier 55.1 ± 0.8 kcal/mol, ΔE 11.2 ± 0.8 kcal/mol
  C=C(C)C=C=O.COCC=N   barrier 61.1 ± 0.8 kcal/mol, ΔE 33.4 ± 0.8 kcal/mol
  C=C(C)C(=C=O)C(N)COC   barrier 78.1 ± 0.8 kcal/mol, ΔE 12.6 ± 0.8 kcal/mol
  C=C(C)[C@@H]1[C@H](COC)N1C=O   barrier 98.0 ± 2.1 kcal/mol, ΔE 19.9 ± 0.8 kcal/mol

* * *

**O=C[C@H]1C(=O)N[C@H]1OC(F)(F)F**
  N=COC(F)(F)F.O=C=CC=O   barrier 42.0 ± 0.8 kcal/mol, ΔE 22.9 ± 0.8 kcal/mol
  O=C1NC(OC(F)(F)F)/C1=C/O   barrier 62.1 ± 0.9 kcal/mol, ΔE 2.8 ± 0.8 kcal/mol
  O=C[C@H]1C(O)=N[C@H]1OC(F)(F)F   barrier 64.7 ± 0.9 kcal/mol, ΔE 15.3 ± 0.8 kcal/mol

* * *

**C[C@H]1NC(=O)[C@H]1CF**
  C/C=C\CF.N=C=O   barrier 49.5 ± 0.6 kcal/mol, ΔE 12.5 ± 0.6 kcal/mol
  CC=N.O=C=CCF   barrier 61.5 ± 0.6 kcal/mol, ΔE 35.4 ± 0.6 kcal/mol
  C=C1C(=O)NC1C.F   barrier 63.8 ± 0.6 kcal/mol, ΔE 13.8 ± 0.6 kcal/mol
  C[C@H]1N=C(O)[C@H]1CF   barrier 65.3 ± 0.6 kcal/mol, ΔE 15.9 ± 0.6 kcal/mol
  C[C@H]1NC(=O)C[C@H]1F   barrier 78.0 ± 0.6 kcal/mol, ΔE -21.2 ± 0.6 kcal/mol
  CC(N)C(=C=O)CF   barrier 81.1 ± 0.6 kcal/mol, ΔE 16.1 ± 0.6 kcal/mol

* * *

**O=C(O)[C@H]1C(=O)N[C@@H]1CO**
  O=C=O.OCC1C=C(O)N1   barrier 37.4 ± 0.7 kcal/mol, ΔE 25.3 ± 0.7 kcal/mol
  N=C=O.O=C(O)/C=C/CO   barrier 50.7 ± 0.7 kcal/mol, ΔE 9.4 ± 0.7 kcal/mol
  O=C(/C=C(/[O-])O)/[NH+]=C\CO   barrier 51.5 ± 0.7 kcal/mol, ΔE 23.2 ± 0.7 kcal/mol
  N[C@@H]1COC(=O)[C@@H]1C(=O)O   barrier 54.9 ± 0.7 kcal/mol, ΔE -13.9 ± 0.7 kcal/mol
  O=C1CC(CO)N1.O=C=O   barrier 75.4 ± 0.7 kcal/mol, ΔE -5.6 ± 0.7 kcal/mol

* * *

**N#CC1CNC1=O**
  C=[NH+]/C([O-])=C\C#N   barrier 50.4 ± 0.5 kcal/mol, ΔE 22.7 ± 0.5 kcal/mol
  C=CC#N.N=C=O   barrier 51.4 ± 0.6 kcal/mol, ΔE 6.5 ± 0.5 kcal/mol
  C=N.N#CC=C=O   barrier 61.1 ± 0.5 kcal/mol, ΔE 36.3 ± 0.5 kcal/mol
  N#CC1CN=C1O   barrier 65.3 ± 0.5 kcal/mol, ΔE 15.6 ± 0.5 kcal/mol
  N#CC(=C=O)CN   barrier 76.2 ± 0.5 kcal/mol, ΔE 12.9 ± 0.5 kcal/mol
  N#CC1=C(O)NC1   barrier 82.5 ± 0.5 kcal/mol, ΔE 23.0 ± 0.5 kcal/mol
  N#CCCN=C=O   barrier 97.6 ± 0.5 kcal/mol, ΔE -10.0 ± 0.5 kcal/mol

* * *

**C#CC[C@H]1C(=O)N[C@@H]1Br**
  Br.C#CCC1C=NC1=O   barrier 39.6 ± 0.6 kcal/mol, ΔE 32.6 ± 0.7 kcal/mol
  C#CC[C@H]1C(O)=N[C@@H]1Br   barrier 66.2 ± 0.6 kcal/mol, ΔE 16.0 ± 0.6 kcal/mol
  C=C=C.O=C1C=C(Br)N1   barrier 71.6 ± 0.7 kcal/mol, ΔE 42.7 ± 0.6 kcal/mol
  C=C1C[C@H]2C(=O)N1[C@@H]2Br   barrier 78.5 ± 0.6 kcal/mol, ΔE 7.2 ± 0.6 kcal/mol
  C=C1C[C@H]2C(=N[C@@H]2Br)O1   barrier 79.6 ± 2.1 kcal/mol, ΔE 12.6 ± 0.6 kcal/mol

* * *

**O=C1NC[C@H]1[C@H]1CO1**
  C=[NH+]/C([O-])=C/C1CO1   barrier 51.6 ± 0.6 kcal/mol, ΔE 33.4 ± 0.6 kcal/mol
  CC(=O)C1CNC1=O   barrier 61.3 ± 2.1 kcal/mol, ΔE -30.1 ± 0.6 kcal/mol
  O=C=NCCC1CO1   barrier 96.3 ± 0.6 kcal/mol, ΔE -8.2 ± 0.6 kcal/mol

* * *

**CC[C@H]1NC(=O)[C@@H]1c1ccc(Cl)cc1**
  CCC1NC(O)=C1c1ccc(Cl)cc1   barrier 87.3 ± 1.0 kcal/mol, ΔE 26.1 ± 1.0 kcal/mol

* * *

**CS[C@H]1C(=O)N[C@@H]1CO**
  CS[C@H]1C(=O)OC[C@H]1N   barrier 51.6 ± 0.6 kcal/mol, ΔE -14.9 ± 0.6 kcal/mol
  CS/C=C/CO.N=C=O   barrier 56.1 ± 0.7 kcal/mol, ΔE 9.8 ± 0.6 kcal/mol
  CSC=C=O.N=CCO   barrier 64.5 ± 0.6 kcal/mol, ΔE 34.4 ± 0.6 kcal/mol
  CSC(=C=O)C(N)CO   barrier 81.3 ± 0.6 kcal/mol, ΔE 14.8 ± 0.6 kcal/mol

* * *

**CO[C@H]1C(=O)N[C@@H]1P(C)C**
  CO/C=C/P(C)C.N=C=O   barrier 44.4 ± 0.7 kcal/mol, ΔE 1.6 ± 0.7 kcal/mol

* * *

**CC(=O)C[C@H]1C(=O)N[C@@H]1C(C)C**
  CC(=O)C/C=C/C(C)C.N=C=O   barrier 48.6 ± 0.9 kcal/mol, ΔE 13.6 ± 0.8 kcal/mol
  CC(=O)CC=C=O.CC(C)C=N   barrier 67.8 ± 0.8 kcal/mol, ΔE 38.3 ± 0.8 kcal/mol
  CC(=O)CCC(=O)/N=C/C(C)C   barrier 94.7 ± 0.8 kcal/mol, ΔE 2.6 ± 0.8 kcal/mol
  CC(=O)CC(C=O)C(=N)C(C)C   barrier 102.3 ± 0.9 kcal/mol, ΔE 10.7 ± 0.8 kcal/mol
  CC(=O)CCC(=O)/N=C\C(C)C   barrier 120.6 ± 0.8 kcal/mol, ΔE 3.1 ± 0.8 kcal/mol

* * *

**CP(C)[C@H]1NC(=O)[C@@H]1[N+](=O)[O-]**
  CP(C)C1C=[N+]([O-])OC(=O)N1   barrier 45.2 ± 0.8 kcal/mol, ΔE -4.4 ± 0.8 kcal/mol
  CP(C)/C=[NH+]\C(=O)C=[N+]([O-])[O-]   barrier 48.8 ± 0.8 kcal/mol, ΔE 14.8 ± 0.8 kcal/mol
  CP(C)C(/C=[N+](/[O-])O)N=C=O   barrier 49.9 ± 0.8 kcal/mol, ΔE 3.5 ± 0.8 kcal/mol
  CP(C)[C@H]1NC(=O)[C@@H]1ON=O   barrier 68.1 ± 0.8 kcal/mol, ΔE 0.6 ± 0.8 kcal/mol
  CP(C)[C@H]1NON2OC(=O)[C@@H]12   barrier 72.3 ± 0.8 kcal/mol, ΔE 28.4 ± 0.8 kcal/mol